Computed reactions, easiest found (electronic energies, gas phase; closed-shell steps only; machine-learned potential, ±0.02 eV)

# C#COCOC(C#C)C=C
- C#COCOC1(C=C)C=C1: barrier 2.90 eV   ΔE = +0.52 eV
- C#COCOC1=CCC=C1: barrier 3.04 eV   ΔE = -1.64 eV


# C#C[C@@]1(NC)C[C@@H]1NN
- C#CC(C)(/C=N/N)NC: barrier 2.64 eV   ΔE = -0.70 eV
- C#CC(C)(/C=N\N)NC: barrier 3.79 eV   ΔE = -0.65 eV